Isomers, calculated energies in kcal/mol (gas phase, electronic energies; best shapes found; from a machine-learned potential)

isomer,energy
CC1OCC=CC1=S,0
CC1OC=CC=C1S,0
CC1=C(S)C=CCO1,1 ± 1
C=CC(=S)/C=C\CO,17 ± 1
S[C@]12C=CCO[C@H]1C2,19 ± 1
CC1=[O+]CCC=C1[S-],22 ± 2
C[C@H]1OC[C@H]2C=C1S2,59 ± 1

---

isomer,energy
CC1=POC(F)(Cl)O1,0
FC1(Cl)OCC=PO1,4 ± 1
F[C@]1(Cl)O[C@@H]2CP2O1,8 ± 1
FC1(Cl)O[C]CPO1,58 ± 1

---

isomer,energy
O=C(Cl)/N=C\C#CC=S,0
O=C(Cl)N=C=C=CC=S,5 ± 1
O=C(Cl)N=C=C=C=CS,14 ± 1
O=C(Cl)C1=NC1=C=CS,37 ± 1
S/C=C1/C#CN=C(Cl)O1,49 ± 1
O=C(Cl)[N+]#CC#CC[S-],52 ± 2

---

isomer,energy
NC1CCCNC1,0
NCC1CCNC1,6 ± 1
C=NCCCCN,18 ± 1
NCC1[CH-]C[NH2+]C1,72 ± 1
NC[C-]1CC[NH2+]C1,74 ± 1

---

isomer,energy
C=C[C@@]1(N)S[C@@H]1[C@@H](N)CC,0
C=C[C@]1(N)S[C@@H]1[C@@H](N)CC,2 ± 1
C=C=C(N)[C@H](S)[C@@H](N)CC,18 ± 1
C=C1[NH2+][C@@H](CC)[C@@H](S)[C-]1N,42 ± 1
C=[C-]/C([NH3+])=C(/S)C(N)CC,70 ± 1

---

isomer,energy
CC1=CNCSC1=S,0
CC1=C([S-])SC=[NH+]C1,26 ± 1
CC1=C([S-])[SH+]CN=C1,38 ± 1

---

isomer,energy
O=C1CC=NN1,0
OC1=NN=CC1,14 ± 1
C/C=N\N=C=O,18 ± 1
OC1=CCN=N1,23 ± 1
OC1C=CN=N1,33 ± 1
[C-]#[N+]/N=C(\C)O,36 ± 1
OC1=NN[C]C1,44 ± 1

---

isomer,energy
O/C=N/C1CO1,0
CC1ON1C=O,28 ± 1
O[C@H]1C[C@H]2ON12,41 ± 1

---

isomer,energy
C=C/C(C)=C(/C=C)N=S,0
C=CC(=C)/C(=C\C)N=S,1 ± 2
C=CC1=C(N=S)C(C)C1,1 ± 2
C=C1/C(=C\C)N=S2CC12,5 ± 2

---

isomer,energy
N=C([C@H](N)O)[C@H](CO)N=S,0
N/C=C1\NSN(O)C1CO,17 ± 2
N/C=C(\NS)C(CO)N=O,33 ± 2